Calculated reactions (gas phase, no zero-point energy; relative to separate molecules; closed-shell steps only; from a machine-learned potential)

Reactions of C=C=C(NCO)/C(=C\S)CCl

| product | barrier (kcal/mol) | kind |
|---|---|---|
| C=C/C(NCO)=C(\C=S)CCl | 15 ± 1 | [1,5] hydrogen shift |
| C=C=C(N=C)/C(=C\S)CCl.O | 62 ± 1 | loss of water |

Reactions of C=C(N)C(Br)OC

| product | barrier (kcal/mol) | kind |
|---|---|---|
| CO[C@H]1C[C@]1(N)Br | 46 ± 1 |  |
| C/C(N)=C/Br.C=O | 55 ± 1 | loss of formaldehyde |
| COC(Br)C(C)=N | 66 ± 1 | [1,3] hydrogen shift |
| CO[C@]1(N)C[C@H]1Br | 84 ± 2 |  |

Reactions of CC1=C(C)C(=C=S)O1

| product | barrier (kcal/mol) | kind |
|---|---|---|
| CC(=O)C(C)=C=C=S | 26 ± 2 | ring opening |
| C=C=C(C)OC#CS | 59 ± 1 |  |

Reactions of C=C1NC1C(N)=O

| product | barrier (kcal/mol) | kind |
|---|---|---|
| N=C1CC1C(N)=O | 38 ± 2 | [1,3] shift of a group |
| C=C=N/C=C(/N)O | 44 ± 1 |  |
| C=C1NC1C(=N)O | 50 ± 1 | [1,3] hydrogen shift |
| C=C=NCC(N)=O | 55 ± 1 |  |
| C[C@]12NC(=O)[C@H]1N2 | 56 ± 1 |  |
| C=C/N=C\C(N)=O | 69 ± 1 |  |

Reactions of N=CC(N)(F)C#CN

| product | barrier (kcal/mol) | kind |
|---|---|---|
| F.N=CC(=N)C#CN | 35 ± 1 | loss of hydrogen fluoride |
| F.N=C=C=C(N)C=N | 41 ± 1 | loss of hydrogen fluoride |
| C#N.NC=C=C(N)F | 43 ± 1 | loss of hydrogen cyanide |
| N=C=C1[C@H](N)[C@@]1(N)F | 45 ± 1 |  |
| N=C=CC(N)(F)C=N | 75 ± 1 |  |

Reactions of CC(Cl)(PS)N1NC1=O

| product | barrier (kcal/mol) | kind |
|---|---|---|
| C/C(Cl)=N/PS.N=C=O | 25 ± 1 | loss of isocyanic acid |
| CC(Cl)(NN=C=O)PS | 38 ± 1 |  |
| C[C@]1(Cl)PS[C@]2(O)NN12 | 41 ± 1 |  |

Reactions of NC1OCC/C1=C\Br

| product | barrier (kcal/mol) | kind |
|---|---|---|
| N=C/C(=C/Br)CCO | 60 ± 1 |  |
| N=C1OCCC1CBr | 66 ± 1 |  |
| NCC/C(C=O)=C\Br | 74 ± 1 |  |
| BrC[C@]12CCO[C@H]1N2 | 79 ± 1 |  |
| N=COCC/C=C\Br | 86 ± 1 |  |
| NC1C=C(Br)CCO1 | 89 ± 1 |  |

Reactions of N/C=C(\Cl)CS.N=C/C=C/CO

| product | barrier (kcal/mol) | kind |
|---|---|---|
| N=C[C@H](CCO)[C@](Cl)(C=N)CS | 38 ± 1 | addition |
| N[C@H]1[C@@H](CO)C=CN[C@]1(Cl)CS | 39 ± 1 | [4+2] cycloaddition |
| N=CC[C@H](CO)[C@@](Cl)(C=N)CS | 41 ± 1 | addition |
| N=C[C@H](CCO)[C@@](Cl)(C=N)CS | 44 ± 1 | addition |
| N=C=C[C@H](CO)[C@@H](N)[C@H](Cl)CS | 51 ± 1 | addition |